Calculated reactions, lowest barriers found (electronic energies, gas phase; products apart; closed-shell steps only; from a machine-learned potential)

From N#CCCSCc1ccc(N)cc1

| product | barrier (kJ/mol) | reaction energy (kJ/mol) |
|---|---|---|
| N#CCCSCC1=CCC(=N)C=C1 | 345 ± 4 | 120 ± 4 |

* * *

From [SiH3]CSCCCl

| product | barrier (kJ/mol) | reaction energy (kJ/mol) |
|---|---|---|
| C=CSC[SiH3].Cl | 259 ± 2 | 79 ± 2 |
| C[SiH2]SCCCl | 299 ± 2 | -111 ± 2 |
| C1CSC[SiH2]1.Cl | 322 ± 2 | -34 ± 2 |
| C=CCl.[SiH3]CS | 338 ± 2 | 104 ± 2 |
| ClC1CSC[SiH2]1.[H][H] | 346 ± 2 | 49 ± 2 |
| CSCC([SiH3])Cl | 365 ± 2 | 8 ± 2 |

* * *

From CS(=O)CSCc1ccc(Cl)cc1

| product | barrier (kJ/mol) | reaction energy (kJ/mol) |
|---|---|---|
| C[S+]1[CH-]SCC2C=CC(Cl)=CC2O1 | 332 ± 4 | 224 ± 4 |

* * *

From OCCCSC[SiH3]

| product | barrier (kJ/mol) | reaction energy (kJ/mol) |
|---|---|---|
| C=CCSC[SiH3].O | 296 ± 2 | 60 ± 2 |
| C[SiH2]SCCCO | 302 ± 2 | -105 ± 2 |
| C=O.CCSC[SiH3] | 398 ± 2 | 83 ± 2 |

* * *

From C=CCSCN

| product | barrier (kJ/mol) | reaction energy (kJ/mol) |
|---|---|---|
| C=CC.NC=S | 166 ± 2 | 12 ± 2 |
| C=CCS.C=N | 220 ± 2 | 89 ± 2 |
| CC1CSCN1 | 232 ± 2 | -74 ± 2 |
| C1CNCSC1 | 251 ± 2 | -69 ± 2 |

* * *

From C=CCSCCOC

| product | barrier (kJ/mol) | reaction energy (kJ/mol) |
|---|---|---|
| C=CC.COCC=S | 179 ± 2 | 92 ± 2 |
| COCC1CCSC1 | 352 ± 2 | -89 ± 2 |